Isomers, calculated energies in kJ/mol (gas phase, electronic energies; best shapes found; ±3 kJ/mol)

CC1=CC(=N)N(C)CC1C  0
C[C@H]1CN2C[C@]1(C)C=C2N  58
CC1=C=C(N)N(C)CC1C  186
CC1=C=C([NH-])[NH+](C)CC1C  296

---

C[C@H]1CN(C)SS[C@@H]1C  0
C[C@H]1CN(C)SS[C@H]1C  6
CC1SSN(C)C1(C)C  7
C=C(C)C(C)SSNC  38
C/C=C(\C)C[NH+](C)S[S-]  117